Calculated reaction energies (gas phase, no zero-point energy; relative to the pair in contact; products in contact; closed-shell steps only)

# C=[N+]([O-])[O-].CS(=O)(=O)c1ccco1

| product | reaction energy (kcal/mol) | kind |
|---|---|---|
| CS(=O)([O-])=C1OC=CC1C[N+](=O)[O-] | 12.9 ± 0.9 | addition |
| CS(=O)(=O)c1cc[c-]o1.C[N+](=O)[O-] | 20.6 ± 0.9 | hydrogen transfer between molecules |


# C=[N+]([O-])[O-].FC(F)(F)OCS

| product | reaction energy (kcal/mol) | kind |
|---|---|---|
| C=N[O-].O=[SH]COC(F)(F)F | 9.9 ± 0.8 | substitution at oxygen |


# CC(=O)CC(F)(F)F.[Cl-]

| product | reaction energy (kcal/mol) | kind |
|---|---|---|
| Cl.F.[CH2-]C1=CC(F)(F)O1 | 57.6 ± 0.6 | loss of hydrogen chloride |
| [O-]C(CCl)CC(F)(F)F | 42.6 ± 0.6 | addition |


# C=[N+]([O-])[O-].FC(F)(F)C1CS1

| product | reaction energy (kcal/mol) | kind |
|---|---|---|
| O=[N+]([O-])CCC([S-])C(F)(F)F | -33.5 ± 0.8 |  |
| C=[N+]([O-])OCC([S-])C(F)(F)F | -2.5 ± 0.8 |  |
| C=CC(F)(F)F.O=[N+]([O-])C[S-] | -11.6 ± 0.8 |  |
| C=[N+]([O-])OC(C[S-])C(F)(F)F | 1.9 ± 0.8 |  |


# C=[N+]([O-])[O-].c1c[nH]c(C2CO2)c1

| product | reaction energy (kcal/mol) | kind |
|---|---|---|
| O=[N+]([O-])CC(C[O-])c1ccc[nH]1 | -6.2 ± 0.8 |  |
| C=[N+]([O-])OCC([O-])c1ccc[nH]1 | 6.1 ± 0.8 |  |
| C=[N+]([O-])OC(CO)c1ccc[n-]1 | -5.6 ± 0.8 |  |


# C=[N+]([O-])[O-].CN(C)CF

| product | reaction energy (kcal/mol) | kind |
|---|---|---|
| C=NC.C=[N+]([O-])OC.[F-] | 25.7 ± 0.6 | loss of fluoride |
| CN(CF)C[N+](=O)[O-].[CH3-] | 54.6 ± 2.1 | substitution at nitrogen |
| C=NC.CC[N+](=O)[O-].[F-] | -8.9 ± 0.6 | loss of fluoride |